Computed reactions and their energies (gas phase, no zero-point energy; relative to separate molecules; products apart, ions in contact; closed-shell steps only; machine-learned potential)

product, reaction energy (eV)

NSCOCC=O
C=CO.NSC=O	0.12 ± 0.02
N.O=CCOC=S	-0.13 ± 0.02  (loss of ammonia)
NSC1COCO1	-0.23 ± 0.02
NSCO/C=C/O	0.46 ± 0.02  ([1,3] hydrogen shift)
C=C[O-].C=O.[NH2+]=S	2.59 ± 0.09
COC/S(#[NH+])=C\[O-]	1.57 ± 0.02
COCSNC=O	-0.55 ± 0.02

ClC1(Br)C=CC1.N=C1CCN1N
N=C1CCN1N[C@@H]1C[C@@](Cl)(Br)C1	-1.13 ± 0.04  (addition)
N=C1CCN1N[C@H]1CC[C@@]1(Cl)Br	-1.14 ± 0.04  (addition)
N=C1CCN1N[C@H]1CC[C@]1(Cl)Br	-1.13 ± 0.04  (addition)